Easiest reactions found, calculated (electronic energies, gas phase; relative to separate molecules; machine-learned potential, ±0.3 kcal/mol)

CCC1CO1.O

| product | barrier (kcal/mol) | reaction energy (kcal/mol) | kind |
|---|---|---|---|
| CCC(O)CO | 48.2 | -24.6 |  |

---

O.OCCC1CO1

| product | barrier (kcal/mol) | reaction energy (kcal/mol) | kind |
|---|---|---|---|
| OCCC(O)CO | 50.8 | -24.4 |  |